Computed activation energies (electronic energies, gas phase; closed-shell steps only; ±0.6 kcal/mol)

reactant: CC1CCCC([NH2:2])=[CH:1]C1
product: CC1CCCC(=[NH:2])[CH2:1]C1
bonds: broken N2-H3; formed C1-H3
barrier: 61.6 kcal/mol

reactant: N[C:4]1=C[CH2:3][CH:2]([CH3:1])CCC1
product: N[CH:4](C=[CH2:3])CCC[CH:2]=[CH2:1]
bonds: broken C1-H5, C2-C3; formed C4-H5
barrier: 76.0 kcal/mol